Isomers, calculated energies in kJ/mol (gas phase, no zero-point energy; best shapes found; ±3 kJ/mol)

C[C@@H]1C[SiH2]CC[C@]1(C)Cl  0
CC(C)C1(Cl)CC[SiH2]C1  13
C=CC(C)(Cl)CC[SiH2]C  80